Easiest reactions found, calculated (electronic energies, gas phase; products apart; ±3 kJ/mol)

From C=CC#CN(S)C(=C)O

| product | reaction energy (kJ/mol) | barrier (kJ/mol) | kind |
|---|---|---|---|
| C=C=O.C=CC=C=NS | -9 | 160 | loss of ketene |
| C=CC#CN(S)C(C)=O | -92 | 205 | [1,3] hydrogen shift |